Loss of formaldehyde, calculated (gas phase, electronic energies; products apart; closed-shell steps only)

(reaction energy, barrier; eV)
- C=C(N)C(CO)C1CC1 → C/C(N)=C/C1CC1.C=O: 0.76 ± 0.03, 1.54 ± 0.03
- C=C(F)C(O)(C=O)CO → C=C(F)C(O)C=O.C=O: 0.89 ± 0.03, 4.35 ± 0.03
- CN/C(CO)=C(/N)[SiH3] → C=O.CN/C=C(/N)[SiH3]: 0.93 ± 0.02, 4.24 ± 0.02
- C=C(F)C(O)(C=O)CO → C=C(F)/C(O)=C/O.C=O: 1.00 ± 0.03, 3.11 ± 0.03
- CNCC(C)(C)C=O → C=O.CNC=C(C)C: 1.19 ± 0.02, 2.65 ± 0.02
- CCC(=O)OCCCO → C=O.CCOC(=O)CC: 0.75 ± 0.02, 4.05 ± 0.02
- CONC(N)=C=CO → C=O.N=C(N)/C=C/O: -2.19 ± 0.02, 1.20 ± 0.03
- C/C=C(\C=O)C(Br)CO → C=O.CC/C(C=O)=C\Br: 0.87 ± 0.03, 2.32 ± 0.03
- CONC(N)=C=CO → C=O.N=C(N)/C=C\O: -2.61 ± 0.02, 1.29 ± 0.03
- CON=C=CC1(C)CC1(C)C → C=O.CC1(C)CC1(C)CC#N: -2.09 ± 0.03, 0.79 ± 0.04